Calculated reactions and barriers (gas phase, electronic energies; products apart; closed-shell steps only; machine-learned potential)

reactant: Cl[C:1]1=C[CH2:2]1
product: Cl[C:1]C=[CH2:2]
bonds: broken C1–C2
barrier: 1.42 ± 0.01 eV
reaction energy: 0.89 ± 0.09 eV

reactant: [Cl:1][C:2]1=[CH:3][CH2:4]1
product: [Cl:1][CH:3]=[C:2]=[CH2:4]
bonds: broken Cl1–C2, C3–C4; formed Cl1–C3
barrier: 2.23 ± 0.09 eV
reaction energy: -0.87 ± 0.01 eV

reactant: [Cl:1][C:2]1=[CH:3][CH2:4]1
product: [Cl:1][CH2:4][C:2]#[CH:3]
bonds: broken Cl1–C2, C3–C4; formed Cl1–C4
barrier: 2.33 ± 0.09 eV
reaction energy: -0.83 ± 0.01 eV

reactant: Cl[C:1]1=C[CH2:2]1
product: Cl[CH:1]1C=[CH:2]1
bonds: broken C2–H3; formed C1–H3
barrier: 4.08 ± 0.02 eV
reaction energy: -0.24 ± 0.01 eV

reactant: C(=[O:1])[CH:2]1C=[CH:3]1
product: c1[o:1][cH:3]c[cH:2]1
bonds: broken C2–C3; formed O1–C3
barrier: 1.70 ± 0.09 eV
reaction energy: -2.11 ± 0.01 eV

reactant: O=[CH:3][CH:2]1C=[CH:1]1
product: C1=[CH:2][CH2:1]1.[O+]#[C-:3]
bonds: broken C2–C3, C3–H4; formed C1–H4
barrier: 2.25 ± 0.01 eV
reaction energy: 0.21 ± 0.01 eV

reactant: C1=C[CH:1]1C=[O:2]
product: C1=C[C:1]1=C[OH:2]
bonds: broken C1–H3; formed O2–H3
barrier: 3.37 ± 0.01 eV
reaction energy: 0.86 ± 0.01 eV

reactant: C(C1=C[CH:1]1c1ccccc1)#[N:2]
product: C(=C1C=[C:1]1c1ccccc1)=[NH:2]
bonds: broken C1–H3; formed N2–H3
barrier: 4.35 ± 0.04 eV
reaction energy: 1.37 ± 0.03 eV

reactant: O=C(O)CC1=C[C@H]1[C@H:1]1[CH2:2][O:3]1
product: O=C(O)CC1=CC1[CH2:1][CH:2]=[O:3]
bonds: broken C1–O3, C2–H4; formed C1–H4
barrier: 2.51 ± 0.09 eV
reaction energy: -1.00 ± 0.02 eV

reactant: O=C(O)CC1=C[C@H]1[C@H:1]1[CH2:2][O:3]1
product: O=C(O)CC1=CC1[C:1]([CH3:2])=[O:3]
bonds: broken C1–H4, C2–O3; formed C2–H4
barrier: 2.77 ± 0.09 eV
reaction energy: -1.34 ± 0.02 eV

reactant: O=C(O)CC1=C[C@H:1]1[C@H:2]1C[O:3]1
product: O=C(O)CC1=C[C:1]/1=[CH:2]/C[OH:3]
bonds: broken C1–H4, C2–O3; formed O3–H4
barrier: 3.16 ± 0.02 eV
reaction energy: -0.40 ± 0.02 eV

reactant: O=[C:3](O)[CH2:2]C1=C[C@H:1]1[C@H]1CO1
product: C1=[C:1](C2CO2)C1=[CH2:2].O=[CH:3]O
bonds: broken C1–H4, C2–C3; formed C3–H4
barrier: 3.34 ± 0.02 eV
reaction energy: 1.43 ± 0.02 eV

reactant: O[C:3](CC1=[CH:1][C@H:2]1[C@H]1CO1)=[O:4]
product: O[C@@H:3]1CC2=[C:2]([C@H]3CO3)[C@H:1]2[O:4]1
bonds: broken C2–H5; formed C1–O4, C3–H5
barrier: 3.71 ± 0.03 eV
reaction energy: 1.36 ± 0.02 eV

reactant: CS[CH:2]1C=[C:1]1N(C)C
product: CS/[CH:2]=C\[C:1]N(C)C
bonds: broken C1–C2
barrier: 1.20 ± 0.02 eV
reaction energy: -0.01 ± 0.02 eV

reactant: CS[CH:2]1C=[C:1]1N(C)C
product: CS/[CH:2]=C/[C:1]N(C)C
bonds: broken C1–C2
barrier: 1.39 ± 0.03 eV
reaction energy: -0.03 ± 0.02 eV

reactant: CN(C)C1=[CH:1][CH:2]1[S:3][CH3:4]
product: CN(C)C1=[CH:2][CH2:1]1.[S:3]=[CH2:4]
bonds: broken C2–S3, C4–H5; formed C1–H5
barrier: 1.48 ± 0.03 eV
reaction energy: 1.30 ± 0.02 eV

reactant: CN(C)[C:1]1=C[CH:2]1[S:3][CH3:4]
product: CN(C)[CH:1]1C=[CH:2]1.[S:3]=[CH2:4]
bonds: broken C2–S3, C4–H5; formed C1–H5
barrier: 2.16 ± 0.02 eV
reaction energy: 1.51 ± 0.02 eV

reactant: C(C1=[CH:1]C1c1ccc[cH:3][cH:4]1)#[CH:2]
product: C1=C2[C@@H]3C4=CC=C[C@H:3]([CH:2]=1)[C@@H:4]4[C@H:1]23
bonds: formed C1–C4, C2–C3
barrier: 3.73 ± 0.02 eV
reaction energy: 2.22 ± 0.02 eV

reactant: CS(=O)[C:1]1=C[CH:2]1C
product: CS(=O)#[C:1]/C=[CH:2]/C
bonds: broken C1–C2
barrier: 1.01 ± 0.02 eV
reaction energy: 0.40 ± 0.02 eV

reactant: CS(=O)[C:1]1=C[CH:2]1C
product: CS(=O)#[C:1]/C=[CH:2]\C
bonds: broken C1–C2
barrier: 1.15 ± 0.02 eV
reaction energy: 0.41 ± 0.02 eV

reactant: C[CH:3]1[CH:1]=[C:2]1[S:4](C)=[O:5]
product: C[CH:3]=[C:2]=[CH:1][O:5][S:4]C
bonds: broken C1–C3, C2–S4; formed C1–O5
barrier: 1.91 ± 0.02 eV
reaction energy: -0.76 ± 0.02 eV

reactant: CC1C=C1S([CH3:1])=[O:2]
product: CC1C=C1[S+]([CH2-:1])[OH:2]
bonds: broken C1–H3; formed O2–H3
barrier: 2.21 ± 0.02 eV
reaction energy: 1.29 ± 0.02 eV

reactant: CS(C1=C[CH:1]1C)=[O:2]
product: C[S+](C1=C[C-:1]1C)[OH:2]
bonds: broken C1–H3; formed O2–H3
barrier: 2.25 ± 0.02 eV
reaction energy: 1.21 ± 0.02 eV

reactant: CS(=O)C1=[CH:1][CH:2]1[CH3:3]
product: CS(=O)C(=[CH2:1])[CH:2]=[CH2:3]
bonds: broken C1–C2, C3–H4; formed C1–H4
barrier: 2.89 ± 0.02 eV
reaction energy: -1.51 ± 0.02 eV

reactant: FC(F)[CH:2]1C=[C:1]1Br
product: FC(F)/[CH:2]=C\[C:1]Br
bonds: broken C1–C2
barrier: 1.51 ± 0.02 eV
reaction energy: 1.11 ± 0.09 eV

reactant: FC(F)[CH:3]1[CH:1]=[C:2]1[Br:4]
product: FC(F)[CH:3]=[C:2]=[CH:1][Br:4]
bonds: broken C1–C3, C2–Br4; formed C1–Br4
barrier: 2.15 ± 0.09 eV
reaction energy: -0.75 ± 0.02 eV

reactant: F[CH:3]([CH:2]1C=[C:1]1Br)[F:4]
product: F/[CH:3]=[CH:2]/C=[C:1](/Br)[F:4]
bonds: broken C1–C2, C3–F4; formed C1–F4
barrier: 3.26 ± 0.02 eV
reaction energy: -1.08 ± 0.02 eV

reactant: F[CH:2]([CH:1]1C=C1Br)[F:3]
product: F/[CH:2]=[C:1]1C=C\1Br.[FH:3]
bonds: broken C1–H4, C2–F3; formed F3–H4
barrier: 3.53 ± 0.02 eV
reaction energy: 1.24 ± 0.02 eV